Calculated reactions, lowest barriers found (gas phase, no zero-point energy; relative to separate molecules; from a machine-learned potential)

reaction, barrier, reaction energy (kcal/mol)
C=C/C=C/OC.CC(=O)CCF >> C=CCC(OC)O/C(C)=C\CF  37.8 ± 0.8  0.1 ± 0.8
C=C/C=C/OC.CC(=O)CCF >> C=C[C@@H](CCF)[C@@H](OC)C(C)=O  74.8 ± 2.2  -16.0 ± 0.8